Calculated reactions (gas phase, no zero-point energy; ±0.6 kcal/mol)

Start: CN1[C@H](F)C[C@H]1C=O

| product | barrier (kcal/mol) | kind |
|---|---|---|
| CN1C=CC1C=O.F | 46 | loss of hydrogen fluoride |
| C=NC(F)C/C=C\O | 49 |  |
| C=NC(F)C/C=C/O | 59 |  |
| CN1/C(=C/O)CC1F | 73 | [1,3] hydrogen shift |